[1,3] hydrogen shift: 7 computed examples (gas phase, electronic energies; closed-shell steps only; machine-learned potential)

barrier, reaction energy in eV
CO[C@H]1/C(=C/N)[C@H](C)[C@H]1O | CO[C@@H]1[C@H](O)[C@@H](C)[C@H]1C=N | 2.97 ± 0.03 | -0.07 ± 0.03
C=C(Br)N(O)C/C(C)=N/C | C=C(Br)N(O)/C=C(\C)NC | 2.60 ± 0.03 | 0.11 ± 0.03
O=C(O)/C=C/C(O)[SiH3] | OC(O)=C=CC(O)[SiH3] | 3.18 ± 0.02 | 1.90 ± 0.02
N=C[SiH2]CBr | N/C=[SiH]/CBr | 2.33 ± 0.02 | 0.81 ± 0.02
SC1NC[SiH2]1 | [S-]C1[NH2+]C[SiH2]1 | 1.26 ± 0.02 | 0.71 ± 0.02
C=C1NOCN1C(C)C | CC1=NOCN1C(C)C | 2.38 ± 0.03 | -0.81 ± 0.03
C=CC(OC(C)=O)SC#N | C=CC(OC(=C)O)SC#N | 3.38 ± 0.03 | 1.21 ± 0.03